Computed reactions, easiest found (gas phase, no zero-point energy; relative to separate molecules)

product, barrier, reaction energy (eV)

**C=C1C=CN1.C=NN(C)SC**
CSN(C)NCCC1=CC=N1	1.64 ± 0.04	+0.39 ± 0.03
C=C1N=CC1N(C)N(C)SC	1.94 ± 0.04	-0.76 ± 0.03

**CNC12[N+]#S13[BH-](C=O)C23**
C/N=C1/C2[BH-]3C(O)N1[S+]32	1.73 ± 0.03	+0.70 ± 0.03
C/N=C1/N[S+]2[BH-](C=O)C12	2.68 ± 0.03	+0.32 ± 0.03
C/N=C1/C[BH-](C=O)[S+]=N1	3.23 ± 0.09	+0.50 ± 0.03

**N=CNC(F)Cl.O=CC1COC1**
O[C@@H](N/C=N\[C@@H](F)Cl)C1COC1	1.68 ± 0.04	-0.54 ± 0.04
N=CN([C@@H](F)Cl)[C@@H](O)C1COC1	1.98 ± 0.04	-0.67 ± 0.04
O=C[C@@H](CO)C/N=C/N[C@H](F)Cl	2.34 ± 0.04	-1.53 ± 0.04